Loss of carbon monoxide, calculated (gas phase, no zero-point energy; products apart; closed-shell steps only; machine-learned potential)

(barrier, reaction energy; kcal/mol)
O=C1[C@@H]2CC(=S)[C@@]1(F)NO2>>N=C(F)C(=S)CC=O.[C-]#[O+]  27.2 ± 0.8  -42.4 ± 0.7
O=C=C(O)COO>>O=C(O)CO.[C-]#[O+]  41.4 ± 2.0  -101.4 ± 0.3
C#CC(N)(C=O)CC>>C=C=C(N)CC.[C-]#[O+]  41.9 ± 0.6  -3.9 ± 0.6
O=NC(=O)C(=O)O>>O=NC(=O)O.[C-]#[O+]  49.7 ± 2.1  -1.2 ± 2.1
C[SiH2]/C=C/N(O)C=O>>C[SiH2]C/C=N/O.[C-]#[O+]  53.2 ± 0.6  2.6 ± 0.6
O=CC(=S)[C@@]1(S)C[C@@H]1Cl>>S[C][C@@]1(S)C[C@@H]1Cl.[C-]#[O+]  59.4 ± 0.6  41.3 ± 0.6
N[C@@H](S)[C@@H](Cl)S/N=C(\Cl)C=O>>N[C@@H](S)[C@@H](Cl)SN[C]Cl.[C-]#[O+]  66.6 ± 0.8  38.4 ± 0.8
C=NCCOC=O>>C=NCCO.[C-]#[O+]  68.7 ± 0.5  11.1 ± 0.5
O=C1S[C@@H]2C(=O)N[C@H]12>>O=C1N=CC1S.[C-]#[O+]  70.0 ± 0.6  25.9 ± 0.6
CC1(C)C(=O)OCN=C1CF>>CC1(C)OCN=C1CF.[C-]#[O+]  99.3 ± 0.8  15.1 ± 0.8